Calculated relative energies of isomers, kJ/mol (gas phase, electronic energies; best shapes found; ±1.5 kJ/mol)

COC1=CCC(C)CC1 < C=C1CC[C@H](OC)[C@H]1C < C=C1[C@H](OC)CC[C@H]1C < C=CCCC(C=C)OC ≈ C=C[C@H]1C[C@@H](OC)[C@H]1C
0, 38, 45, 124, 124